Computed reactant, transition state and product (gas phase, no zero-point energy; machine-learned potential, ±2 kJ/mol)

C=NC(N)C#COC → C#N.COC=C=CN (loss of hydrogen cyanide)

Reactant (Å):
C 0.913 -2.279 -1.227
N 1.720 -1.309 -1.331
C 1.464 -0.064 -0.589
N 1.563 1.086 -1.471
C 0.185 -0.019 0.134
C -0.879 -0.023 0.700
O -2.024 -0.022 1.321
C -2.287 1.210 2.017
H 0.019 -2.252 -0.603
H 1.121 -3.181 -1.791
H 2.281 0.007 0.130
H 0.782 1.070 -2.115
H 2.404 0.982 -2.027
H -1.496 1.401 2.738
H -3.236 1.070 2.520
H -2.349 2.029 1.303

Transition state (Å), 143 kJ/mol above it:
C 0.656 -2.020 -0.999
N 1.593 -1.273 -1.166
C 1.511 0.426 -0.447
N 1.732 1.298 -1.523
C 0.287 0.483 0.228
C -0.665 -0.349 0.405
O -1.830 -0.502 1.027
C -2.195 0.642 1.803
H -0.330 -1.437 -0.244
H 0.436 -3.018 -1.342
H 2.395 0.308 0.168
H 0.920 1.375 -2.117
H 2.536 1.020 -2.066
H -1.433 0.834 2.558
H -3.145 0.404 2.268
H -2.289 1.512 1.155

Product (Å), at -53 kJ/mol:
C 2.085 -2.040 -1.917
N 2.885 -1.585 -2.612
C 1.017 0.311 -0.049
N 1.234 1.139 -1.149
C -0.110 -0.303 0.247
C -1.249 -0.858 0.589
O -2.253 -0.273 1.298
C -1.993 1.067 1.681
H -1.514 -1.875 0.330
H 1.340 -2.428 -1.261
H 1.870 0.231 0.616
H 0.524 1.056 -1.861
H 2.155 1.050 -1.548
H -1.116 1.121 2.325
H -2.873 1.405 2.217
H -1.822 1.692 0.802

Bond lengths, start to saddle to product (Å; atoms in order): C1-H9 1.09, 1.37, 4.25; N2-C3 1.47, 1.85, 3.70; C6-H9 2.73, 1.31, 1.08


Cl[C@]12C[C@@H]1[SiH2]CCO2 → ClC1=CC[SiH2]CCO1

Reactant (Å):
Cl -0.304 -0.050 2.316
C 0.410 0.750 0.874
C 0.014 2.173 0.789
C -0.554 1.173 -0.214
Si -1.506 -0.349 -0.608
C 0.077 -1.355 -0.947
C 1.271 -1.194 0.016
O 1.567 0.154 0.477
H 0.714 2.873 0.359
H -0.587 2.548 1.603
H 0.062 1.275 -1.109
H -2.272 -0.258 -1.869
H -2.383 -0.892 0.439
H 0.385 -1.047 -1.951
H -0.129 -2.426 -1.010
H 2.193 -1.512 -0.462
H 1.109 -1.807 0.902

Transition state (Å), 178 kJ/mol above it:
Cl 1.902 0.903 2.724
C 1.210 0.764 1.144
C 0.182 1.653 0.758
C -0.640 1.517 -0.475
Si -1.223 -0.084 -1.168
C 0.091 -1.417 -1.077
C 0.774 -1.445 0.277
O 1.620 -0.278 0.418
H 0.262 2.639 1.205
H -0.879 1.288 1.084
H -1.140 2.435 -0.763
H -1.710 0.136 -2.544
H -2.354 -0.617 -0.358
H 0.855 -1.287 -1.845
H -0.390 -2.382 -1.254
H 1.446 -2.295 0.373
H 0.062 -1.474 1.107

Product (Å), at -130 kJ/mol:
Cl 1.784 0.743 2.748
C 1.041 0.787 1.174
C -0.036 1.534 0.930
C -0.721 1.536 -0.408
Si -1.381 -0.183 -0.765
C 0.065 -1.367 -0.960
C 1.122 -1.308 0.133
O 1.660 0.023 0.248
H -0.441 2.119 1.742
H -1.523 2.272 -0.419
H -0.017 1.806 -1.200
H -2.170 -0.210 -2.017
H -2.248 -0.604 0.357
H 0.546 -1.144 -1.915
H -0.313 -2.390 -1.034
H 1.971 -1.944 -0.109
H 0.727 -1.616 1.102

Bond lengths, start to saddle to product (Å; atoms in order): C2-C4 1.51, 2.57, 2.48; C3-H10 1.08, 1.17, 2.14; C4-H10 2.28, 1.59, 1.09


CC(CN)CCP → C=C(C)CCP.N (loss of ammonia)

Reactant (Å):
C 0.099 1.692 0.022
C -0.038 0.263 0.531
C -1.271 0.116 1.414
N -1.193 0.973 2.597
C -0.108 -0.748 -0.612
C 1.147 -0.798 -1.479
P 0.996 -2.131 -2.757
H 0.985 1.815 -0.600
H -0.772 1.972 -0.575
H 0.192 2.396 0.848
H 0.834 0.029 1.151
H -2.163 0.304 0.801
H -1.335 -0.916 1.761
H -1.933 0.739 3.245
H -1.334 1.941 2.343
H -0.284 -1.742 -0.187
H -0.975 -0.525 -1.242
H 1.274 0.141 -2.021
H 2.032 -0.942 -0.859
H 2.334 -2.123 -3.211
H 1.205 -3.230 -1.894

Transition state (Å), 311 kJ/mol above it:
C -0.229 1.801 -0.601
C -0.272 0.514 0.202
C -1.379 0.479 1.209
N -0.589 0.637 2.538
C -0.199 -0.715 -0.681
C 1.190 -0.945 -1.274
P 1.205 -2.435 -2.374
H 0.728 1.926 -1.107
H -1.007 1.839 -1.382
H -0.360 2.682 0.032
H 0.336 0.587 1.885
H -2.103 1.297 1.181
H -1.907 -0.472 1.276
H -0.711 -0.124 3.204
H -0.735 1.529 3.008
H -0.473 -1.604 -0.102
H -0.918 -0.659 -1.519
H 1.477 -0.094 -1.894
H 1.922 -1.025 -0.472
H 2.606 -2.581 -2.499
H 1.111 -3.413 -1.356

Product (Å), at 46 kJ/mol:
C -0.496 1.776 -1.096
C -0.709 0.462 -0.404
C -1.063 0.393 0.882
N -0.270 0.834 4.285
C -0.523 -0.778 -1.235
C 0.913 -0.959 -1.731
P 1.049 -2.465 -2.803
H 0.527 1.872 -1.459
H -1.152 1.863 -1.965
H -0.700 2.609 -0.427
H 0.241 0.681 3.426
H -1.217 1.282 1.479
H -1.229 -0.561 1.367
H -0.107 0.026 4.871
H 0.164 1.620 4.749
H -0.818 -1.650 -0.649
H -1.191 -0.732 -2.101
H 1.208 -0.111 -2.350
H 1.599 -1.005 -0.887
H 2.457 -2.502 -2.901
H 1.010 -3.431 -1.773

Changing bonds at start, saddle and product (Å; atoms numbered as listed): C2-H11 1.09, 1.79, 3.95; C3-N4 1.46, 1.55, 3.52; N4-H11 2.66, 1.13, 1.01